Easiest reactions found, calculated (gas phase, no zero-point energy; reactants and products apart; closed-shell steps only)

reactant: C=C=C(Cl)N=C.C=CC(O)(Cl)Br
product: C=C1C(Cl)=NCC[C@@H]1[C@](O)(Cl)Br
barrier: 29.9 ± 0.8 kcal/mol
reaction energy: -66.1 ± 0.9 kcal/mol

reactant: C=C=C(Cl)N=C.C=CC(O)(Cl)Br
product: C#C[C@@](Cl)(CC[C@@](O)(Cl)Br)N=C
barrier: 32.9 ± 0.8 kcal/mol
reaction energy: -25.3 ± 0.8 kcal/mol


reactant: OC1=C(Cl)CC1O
product: C=C(Cl)/C(O)=C/O
barrier: 27.7 ± 0.5 kcal/mol
reaction energy: -8.3 ± 0.5 kcal/mol

reactant: OC1=C(Cl)CC1O
product: C=C(Cl)/C(O)=C\O
barrier: 41.0 ± 0.5 kcal/mol
reaction energy: -3.7 ± 0.5 kcal/mol

reactant: OC1=C(Cl)CC1O
product: O[C][C@@]1(Cl)C[C@H]1O
barrier: 57.1 ± 0.5 kcal/mol
reaction energy: +41.9 ± 0.5 kcal/mol

reactant: OC1=C(Cl)CC1O
product: O[C@@]12O[C@@H]1C[C@H]2Cl
barrier: 70.2 ± 0.6 kcal/mol
reaction energy: +12.6 ± 0.5 kcal/mol

reactant: OC1=C(Cl)CC1O
product: O=C=C(Cl)CCO
barrier: 78.2 ± 0.5 kcal/mol
reaction energy: -3.0 ± 0.5 kcal/mol

reactant: OC1=C(Cl)CC1O
product: C/C(Cl)=C(/O)C=O
barrier: 79.8 ± 0.5 kcal/mol
reaction energy: -20.3 ± 0.5 kcal/mol


reactant: CC1=CCC(=S)C1=O
product: CC1=C[C@@H]2S[C@@H]2C1=O
barrier: 53.1 ± 2.1 kcal/mol
reaction energy: +0.1 ± 0.6 kcal/mol

reactant: CC1=CCC(=S)C1=O
product: CC1=CC=C(S)C1=O
barrier: 65.9 ± 0.6 kcal/mol
reaction energy: +2.7 ± 0.6 kcal/mol


reactant: C=C=C=C(S)N=O
product: C=C=C=C([S-])[NH+]=O
barrier: 26.9 ± 0.5 kcal/mol
reaction energy: +9.1 ± 2.2 kcal/mol

reactant: C=C=C=C(S)N=O
product: CC#CC(=S)N=O
barrier: 42.8 ± 2.1 kcal/mol
reaction energy: -10.8 ± 2.1 kcal/mol

reactant: C=C=C=C(S)N=O
product: C=C=CC(=S)N=O
barrier: 47.6 ± 2.1 kcal/mol
reaction energy: -10.6 ± 0.5 kcal/mol


reactant: CC1C=C1C#CCl
product: CC1C=C=C=C1Cl
barrier: 64.6 ± 0.5 kcal/mol
reaction energy: +21.9 ± 0.5 kcal/mol

reactant: CC1C=C1C#CCl
product: C=CC(=C)C#CCl
barrier: 71.7 ± 0.5 kcal/mol
reaction energy: -32.6 ± 0.5 kcal/mol

reactant: CC1C=C1C#CCl
product: CC1=CC1=C=CCl
barrier: 75.3 ± 0.5 kcal/mol
reaction energy: -4.8 ± 0.5 kcal/mol


reactant: OCC1C=C(O)P1CF
product: OC/C=C/C(O)=P/CF
barrier: 27.1 ± 0.6 kcal/mol
reaction energy: +0.8 ± 0.6 kcal/mol

reactant: OCC1C=C(O)P1CF
product: OC/C=C\C(O)=P/CF
barrier: 36.5 ± 0.6 kcal/mol
reaction energy: +4.7 ± 0.6 kcal/mol

reactant: OCC1C=C(O)P1CF
product: C=O.OC1C=CP1CF
barrier: 56.1 ± 0.6 kcal/mol
reaction energy: +26.9 ± 0.6 kcal/mol

reactant: OCC1C=C(O)P1CF
product: O=C1CC(CO)P1CF
barrier: 65.9 ± 0.6 kcal/mol
reaction energy: -11.3 ± 0.6 kcal/mol

reactant: OCC1C=C(O)P1CF
product: O[C@@]12C[C@@H](CO1)P2CF
barrier: 67.5 ± 0.7 kcal/mol
reaction energy: -1.0 ± 0.6 kcal/mol

reactant: OCC1C=C(O)P1CF
product: O=C=CC(CO)PCF
barrier: 70.6 ± 0.6 kcal/mol
reaction energy: -1.3 ± 0.6 kcal/mol

reactant: OCC1C=C(O)P1CF
product: C=C1C=C(O)P1CF.O
barrier: 72.2 ± 0.6 kcal/mol
reaction energy: +9.8 ± 0.6 kcal/mol